Calculated relative energies of isomers, kJ/mol (gas phase, no zero-point energy; best shapes found)

| isomer | energy |
|---|---|
| CC1(N)CCCC1=S | 0 |
| CCCC(=S)C(C)=N | 48 ± 2 |
| N[C@]12CCC[C@@]1(S)C2 | 68 ± 2 |
| C/C(N)=C/CCC=S | 77 ± 2 |
| C=C(N)CCCC=S | 83 ± 2 |
| C=CC(C)(N)C(=C)S | 100 ± 2 |
| C[C@]1(N)[C@H]2CC[C@]21S | 140 ± 2 |

| isomer | energy |
|---|---|
| N=c1[nH]onc1CN | 0 |
| NCC1=NOC12NN2 | 135 ± 2 |
| NC/C(=N/O)C1=NN1 | 144 ± 3 |
| NCC(N=O)=C1NN1 | 185 ± 2 |

| isomer | energy |
|---|---|
| CCCC(C)NC=O | 0 |
| C[C@H]1C[C@@H](C)NCO1 | 47 ± 2 |
| CC[C@H]1OCN[C@@H]1C | 69 ± 2 |
| C=N[C@H](C)[C@H](O)CC | 100 ± 2 |
| C/C=C/C(C)NCO | 114 ± 2 |
| C/C=N/COCCC | 130 ± 2 |
| C=CC(CC)OCN | 135 ± 2 |

| isomer | energy |
|---|---|
| CC(=O)NC(C)P | 0 |
| C/C(O)=N\C(C)P | 53 ± 2 |
| C=C(O)NC(C)P | 110 ± 2 |

| isomer | energy |
|---|---|
| O=C1C#CC=CC1 | 0 |
| C#CC#CCC=O | 3 ± 9 |
| C=C1C#CC=CO1 | 93 ± 9 |
| C1=C=C2CC(C=1)O2 | 417 ± 9 |

| isomer | energy |
|---|---|
| CC1(N)CNSOC1 | 0 |
| CC(N)(/C=N\S)CO | 31 ± 9 |
| CC(N)(CO)CN=S | 85 ± 9 |